Calculated reaction energies (electronic energies, gas phase; relative to the pair in contact; products in contact; from a machine-learned potential)

reactant: CC#[O+].O=C=CCF
product: C=C=O.[O+]#CCCF
reaction energy: 14.5 ± 0.6 kcal/mol

reactant: CC#[O+].O=C=CCF
product: C=C=[O+]C(C=O)CF
reaction energy: 38.5 ± 0.6 kcal/mol

reactant: CC#[O+].O=C=Cc1ccncc1
product: CC(=[OH+])OC#Cc1ccncc1
reaction energy: 18.2 ± 0.8 kcal/mol

reactant: O=C=CO.[NH4+]
product: N.[O+]#CCO
reaction energy: 11.2 ± 0.4 kcal/mol

reactant: O=C=CO.[NH4+]
product: [NH3+]/C(O)=C\O
reaction energy: -10.0 ± 0.4 kcal/mol

reactant: CP(C)C=C=O.[NH4+]
product: C[PH](C)=CC#[O+].N
reaction energy: -4.5 ± 0.5 kcal/mol

reactant: CP(C)C=C=O.[NH4+]
product: CP(C)CC#[O+].N
reaction energy: 9.0 ± 0.5 kcal/mol

reactant: CP(C)C=C=O.[NH4+]
product: CP(C)/C=C(/[NH3+])O
reaction energy: 7.2 ± 0.5 kcal/mol

reactant: CP(C)C=C=O.[NH4+]
product: CP(C)/C=C(\[NH3+])O
reaction energy: 2.1 ± 0.5 kcal/mol